[4+2] cycloaddition: 12 computed examples (gas phase, no zero-point energy; relative to separate molecules; from a machine-learned potential, ±0.8 kcal/mol)

reaction energy, barrier in kcal/mol
C=C=c1[nH]nnc1=C.CPC=C=O → C=C1C(=O)C(PC)Cc2nn[nH]c21: -79.2, 11.1
N=NCC1CC1.NC(=S)/N=C/P → NC1=NC(P)N(CC2CC2)NS1: -14.2, 12.3
BrC1=N[C@@H]2O[C@H]12.C/C=C/C=C=O → C[C@H]1C=CC(=O)N2[C@@H]3O[C@@H]3[C@]12Br: -70.5, 16.4
C#CSCC=O.O=C=C(Cl)C=O → O=CCSc1cocc(Cl)c1=O: -64.4, 19.2
C=C=c1[nH]nnc1=C.CPC=C=O → C=C1c2[nH]nnc2CC(=O)C1PC: -81.5, 19.7
C=C1CC(F)C1.FC1=CCC=C1 → FC1=C[C@@H]2C[C@H]1C[C@]21C[C@H](F)C1: -29.9, 20.1
C=CC(=C)C=C.N=NC1(F)NS1 → C=CC1=CCN(C2(F)NS2)NC1: -36.0, 20.5
COC#CC=N.N#CC(=O)C=O → COC1=C=CNC(C(=O)C=O)=N1: -36.6, 25.2
C=CC(=C)C=C.N=NC1(F)NS1 → C=CC1=CCNN(C2(F)NS2)C1: -35.4, 25.7
C=CC(=C)Br.CC(=O)SO → CC1(SO)CC(Br)=CCO1: -13.8, 34.1
C=CC(=C)Br.CC(=O)SO → CC1(SO)CC=C(Br)CO1: -12.9, 36.8
COC(=S)CO.N#C/N=C/S → CO[C@@]1(CO)SN=C=N[C@H]1S: 26.7, 46.1